Calculated barriers (electronic energies, gas phase; relative to separate molecules; closed-shell steps only)

Reactions of O=C1CO[C@@H](O)[C@]1(P)CCO
1. O[C@@H]1OC[C@@]2(O)OCC[C@@]12P; barrier 36.9 ± 0.8 kcal/mol
2. O=CC(P)(CCO)C(=O)CO; barrier 45.8 ± 0.8 kcal/mol
3. OCC[C@]12P[C@@]1(O)CO[C@H]2O; barrier 50.1 ± 0.8 kcal/mol
4. O.O=C1COC=C1CCOP; barrier 50.1 ± 0.8 kcal/mol
5. O=CCOC(O)C(=P)CCO; barrier 62.1 ± 0.8 kcal/mol
6. C=C[C@]1(P)C(=O)CO[C@H]1O.O; barrier 70.3 ± 0.8 kcal/mol
7. OCC[C@]1(P)C(O)=CO[C@H]1O; barrier 78.9 ± 0.8 kcal/mol
8. O=COCC(=O)C(P)CCO; barrier 83.8 ± 0.8 kcal/mol
9. C=O.C[C@]1(P)C(=O)CO[C@H]1O; barrier 99.5 ± 0.8 kcal/mol

Reactions of CCCSCO.FCN1CCN1
1. CCC[N+]1(CF)CCN1.OC[S-]; barrier 64.3 ± 0.8 kcal/mol

Reactions of BC#CC(CC)N=C=C
1. BC(=C=CCC)CC#N; barrier 21.2 ± 0.6 kcal/mol
2. BC#C/C=N/C=C.C=C; barrier 56.0 ± 0.6 kcal/mol
3. B=C=C1C(CC)N1C=C; barrier 59.2 ± 0.7 kcal/mol

Reactions of C=C=CC(C)C(=C)CO
1. C=C1C[C@@]2(CO)[C@H](C)[C@@H]12; barrier 39.5 ± 0.5 kcal/mol
2. C=C[C@@H]1OCC(=C)[C@H]1C; barrier 55.5 ± 0.4 kcal/mol
3. C=C/C=C(\C)C(=C)CO; barrier 66.5 ± 0.4 kcal/mol

Reactions of C=C(P)CC(=O)CN
1. C=C1CC(O)(CN)P1; barrier 49.5 ± 2.1 kcal/mol
2. O=C1CNCC(P)C1; barrier 53.8 ± 0.6 kcal/mol
3. NCC(=O)/C=C\CP; barrier 65.6 ± 0.6 kcal/mol
4. C=C1CC(CN)OP1; barrier 65.7 ± 0.6 kcal/mol
5. C=C(P)C/C(O)=C\N; barrier 68.6 ± 0.6 kcal/mol
6. C#CP.C=C(O)CN; barrier 70.2 ± 0.6 kcal/mol
7. NCC1C=C(P)CO1; barrier 73.7 ± 0.6 kcal/mol

Reactions of CC(S)N(CCO)CSSO
1. CC([S-])[NH+](CCO)CSSO; barrier 33.1 ± 0.8 kcal/mol
2. C=CO.CC(S)NCSSO; barrier 68.7 ± 0.8 kcal/mol
3. C=CN(CSSO)C(C)S.O; barrier 75.3 ± 0.8 kcal/mol
4. C.OCCN(C=S)CSSO; barrier 80.2 ± 2.1 kcal/mol
5. C=O.CC(S)N(C)CSSO; barrier 86.9 ± 0.8 kcal/mol